Easiest reactions found, calculated (gas phase, electronic energies; reactants and products apart; closed-shell steps only; machine-learned potential)

reactant: CC(=N)NS.CSCCC=O
product: CSCCC(O)N(S)C(C)=N
barrier: 163 ± 3 kJ/mol
reaction energy: -59 ± 3 kJ/mol

reactant: CC(=N)NS.CSCCC=O
product: CC(=N)NSC=O.CCSC
barrier: 269 ± 3 kJ/mol
reaction energy: -28 ± 3 kJ/mol

reactant: CC(=N)NS.CSCCC=O
product: CC(=N)N(S)C=O.CCSC
barrier: 326 ± 3 kJ/mol
reaction energy: -24 ± 3 kJ/mol

reactant: C=N[C@@H]1C[C@]1(N)[SiH3]
product: C/N=C/CC(N)=[SiH2]
barrier: 175 ± 2 kJ/mol
reaction energy: 30 ± 2 kJ/mol

reactant: C=N[C@@H]1C[C@]1(N)[SiH3]
product: NC1([SiH3])C=NCC1
barrier: 217 ± 2 kJ/mol
reaction energy: -103 ± 2 kJ/mol

reactant: C=N[C@@H]1C[C@]1(N)[SiH3]
product: C/N=C/CC(=N)[SiH3]
barrier: 226 ± 2 kJ/mol
reaction energy: -45 ± 2 kJ/mol

reactant: C=N[C@@H]1C[C@]1(N)[SiH3]
product: C=N/C=C/C(N)[SiH3]
barrier: 227 ± 2 kJ/mol
reaction energy: -21 ± 2 kJ/mol

reactant: C=N[C@@H]1C[C@]1(N)[SiH3]
product: C=N[C-]1CC1([NH3+])[SiH3]
barrier: 285 ± 2 kJ/mol
reaction energy: 267 ± 2 kJ/mol

reactant: O=C=C=C1CC1=S
product: C=C1C(=S)C1=C=O
barrier: 57 ± 2 kJ/mol
reaction energy: -68 ± 2 kJ/mol

reactant: CCC(C)CCOC
product: C=CC(C)CC.CO
barrier: 296 ± 1 kJ/mol
reaction energy: 64 ± 1 kJ/mol

reactant: C/C(Cl)=C(\[SiH3])NP
product: CC([SiH3])=C=NP.Cl
barrier: 263 ± 2 kJ/mol
reaction energy: 76 ± 2 kJ/mol

reactant: BC(C)(C)C(C)C=C
product: CC1CCBC1(C)C
barrier: 52 ± 3 kJ/mol
reaction energy: -117 ± 2 kJ/mol

reactant: BC(C)(C)C(C)C=C
product: BC[C@@H]1[C@H](C)C1(C)C
barrier: 65 ± 3 kJ/mol
reaction energy: 11 ± 2 kJ/mol

reactant: BC(C)(C)C(C)C=C
product: BC[C@@H](C)[C@H](C)C=C
barrier: 81 ± 2 kJ/mol
reaction energy: -8 ± 2 kJ/mol

reactant: BC(C)(C)C(C)C=C
product: C=C[C@@H](C)[C@@H](C)BC
barrier: 139 ± 2 kJ/mol
reaction energy: -54 ± 2 kJ/mol

reactant: BC(C)(C)C(C)C=C
product: BC(=C)C.C/C=C\C
barrier: 158 ± 2 kJ/mol
reaction energy: 68 ± 2 kJ/mol

reactant: BC(C)(C)C(C)C=C
product: BC(=C)C.C/C=C/C
barrier: 159 ± 2 kJ/mol
reaction energy: 63 ± 2 kJ/mol

reactant: C=CSC1(C)CC1
product: C=C(C)CCC=S
barrier: 221 ± 2 kJ/mol
reaction energy: -33 ± 2 kJ/mol

reactant: C=CSC1(C)CC1
product: C=C1CC1.CC=S
barrier: 251 ± 2 kJ/mol
reaction energy: 146 ± 2 kJ/mol

reactant: C=CSC1(C)CC1
product: CC1=CC1.CC=S
barrier: 255 ± 2 kJ/mol
reaction energy: 194 ± 2 kJ/mol

reactant: C=CSC1(C)CC1
product: CC1(CC=S)CC1
barrier: 328 ± 9 kJ/mol
reaction energy: -6 ± 2 kJ/mol

reactant: C=CSC1(C)CC1
product: C[C@@H]1S[C@]2(C)C[C@H]12
barrier: 422 ± 2 kJ/mol
reaction energy: -10 ± 2 kJ/mol

reactant: C=CSC1(C)CC1
product: C1CSC2(C1)CC2
barrier: 427 ± 2 kJ/mol
reaction energy: -59 ± 2 kJ/mol

reactant: NSC1(S)C[SiH2]1
product: N[SiH2]CC(=S)S
barrier: 75 ± 2 kJ/mol
reaction energy: -211 ± 2 kJ/mol

reactant: NSC1(S)C[SiH2]1
product: N[SH+]C1([S-])C[SiH2]1
barrier: 173 ± 2 kJ/mol
reaction energy: 143 ± 2 kJ/mol

reactant: NSC1(S)C[SiH2]1
product: C[SiH2]C(=S)SN
barrier: 179 ± 9 kJ/mol
reaction energy: -124 ± 2 kJ/mol

reactant: NSC1(S)C[SiH2]1
product: C=C([SiH2]S)SN
barrier: 206 ± 2 kJ/mol
reaction energy: -141 ± 2 kJ/mol

reactant: NSC1(S)C[SiH2]1
product: C=C(S)[SiH2]SN
barrier: 232 ± 2 kJ/mol
reaction energy: -108 ± 2 kJ/mol